Isomers, calculated energies in kcal/mol (gas phase, electronic energies; best shapes found; machine-learned potential)

| isomer | energy |
|---|---|
| C=C(C)/C(=C/C[SiH3])CC | 0.0 |
| CCC1=C(C)CC1C[SiH3] | 7.1 ± 0.6 |
| CC=C=C(C)CCC[SiH3] | 15.4 ± 0.6 |
| CC[C@@]12[C@@H]([C@@H]1C)[C@@H]2C[SiH3] | 27.6 ± 0.6 |

---

| isomer | energy |
|---|---|
| CCC1CC(Br)=CO1 | 0.0 |
| CCC1C/C(=C\Br)O1 | 14.9 ± 0.6 |
| CCC(O)CC#CBr | 27.9 ± 0.6 |

---

| isomer | energy |
|---|---|
| CN(O)C(=N)CNC=S | 0.0 |
| CN(O)C1=NSCNC1 | 13.1 ± 0.6 |
| C=NCC(N=S)N(C)O | 53.2 ± 2.1 |

---

| isomer | energy |
|---|---|
| C=C(F)CCB=S | 0.0 |
| C=C(F)CB1CS1 | 18.5 ± 0.5 |
| C=C(F)C[BH-]1C=[S+]1 | 44.5 ± 0.5 |
| C=C(F)/C=[B-]1\C[SH+]1 | 53.3 ± 0.5 |

---

| isomer | energy |
|---|---|
| CC1=[O+]C(C)(O)CC1=C=O | 0.0 |
| CC1=C[C@@H](C#[O+])[C@@](C)(O)O1 | 19.0 ± 0.4 |
| CC(=O)CC(C#[O+])C(C)=O | 22.3 ± 0.4 |
| C=C(O)C(C#[O+])CC(C)=O | 29.8 ± 0.4 |

---

| isomer | energy |
|---|---|
| Cc1ccccc1O | 0.0 |
| CC1=CC=CCC1=O | 17.4 ± 0.3 |
| CC1C=CC=CC1=O | 20.4 ± 0.3 |
| O=C1CC=C[C@@H]2C[C@H]12 | 31.2 ± 0.3 |
| C/C=C/C=C\C=C=O | 44.7 ± 0.3 |